Computed reactions and barriers (gas phase, no zero-point energy; ±3 kJ/mol)

reactant: C=C[C@@H]1[C:1](=O)[C@@:2]1(C[SiH2]F)[CH:3]=O
product: C=CC([CH:1]=O)[C:2](C[SiH2]F)=[C:3]=O
bonds: broken C1-C2, C3-H4; formed C1-H4
barrier: 133 kJ/mol
reaction energy: -45 kJ/mol

reactant: O=C[C@:3]1([CH2:4][SiH2]F)C(=O)[C@H:2]1C=[CH2:1]
product: O=C/[C:3](C(=O)/[CH:2]=C/[CH3:1])=[CH:4]\[SiH2]F
bonds: broken C2-C3, C4-H5; formed C1-H5
barrier: 158 kJ/mol
reaction energy: -121 kJ/mol

reactant: O=C[C@:3]1([CH2:4][SiH2]F)C(=O)[C@H:2]1C=[CH2:1]
product: O=C/[C:3](C(=O)/[CH:2]=C/[CH3:1])=[CH:4]/[SiH2]F
bonds: broken C2-C3, C4-H5; formed C1-H5
barrier: 162 kJ/mol
reaction energy: -116 kJ/mol

reactant: O=C[C@]1(C[SiH2:3]F)C(=O)[C@H]1[CH:2]=[CH2:1]
product: O=C[C@@]12C[Si@H:3](F)[CH2:1][CH2:2][C@@H]1C2=O
bonds: broken Si3-H4; formed C1-Si3, C2-H4
barrier: 210 kJ/mol
reaction energy: -109 kJ/mol

---

reactant: O=[C:2]=C(/C=N\[CH3:1])C(=S)S
product: O=[CH:2]/C(=C\N=[CH2:1])C(=S)S
bonds: broken C1-H3; formed C2-H3
barrier: 108 kJ/mol
reaction energy: 14 kJ/mol